Isomers by computed energy, kcal/mol (electronic energies, gas phase; best shapes found; machine-learned potential, ±0.6 kcal/mol)

isomer,energy
C=C1SCCC/C1=C\CN,0
NCC1CC2=C1CCCS2,4
C=C1SCCC[C@@H]1[C@H]1CN1,10
C=CSC(=C)C(=C)CCN,20
C=CCSC(=C)/C=C\CN,23

---

isomer,energy
CCC(=N)C1C=CC1=O,0
C/C=C(\N)C1C=CC1=O,3
C/C=C1/C=C([O-])CC=[NH+]1,11
C/C=C1\N[C@@H]2CC(=O)[C@H]12,12
C[C@H]1C(=O)C[C@@H]2C=C1N2,36
C=C[C-]1[NH2+][C@@H]2CC(=O)[C@H]12,61

---

isomer,energy
O=C=C(C=O)C1CN1,0
O=C=C=CC/N=C/O,8
O=C=C1[C@@H](O)N2C[C@H]12,25

---

isomer,energy
C=C(O)C#CC(=O)O,0
O=C=C=CC(=O)CO,13
O=CC#CC(=O)CO,17
O=C1C=C1C(=O)CO,24
O=C=C=CC1(O)CO1,31
O=C=C=C=C(O)CO,32
O=C=C=C1OC1CO,35
O=CC#CC1(O)CO1,37

---

isomer,energy
COC(=O)/C=C(\O)CCl,0
CO/C(O)=C/C(O)=C/Cl,28
COC(O)=C=C(O)CCl,51

---

isomer,energy
C=CC(=C=C=O)C(C)Cl,0
C=C[C@@]1(C=C=O)C[C@@H]1Cl,1
C/C=C1/C(=C=O)C1(C)Cl,12
C=C=C(C#CO)C(C)Cl,31
CC(Cl)C1=CCOC#C1,55

---

isomer,energy
C[C@@H]1O[C@H](Br)CC1=O,0
C=CC(=O)CC(O)Br,8
C[C@@H]1O[C@H](Br)C=C1O,8
CC(O)C(=O)/C=C/Br,11
CC1=C(O)CC(Br)O1,11
C[C@@H]1[OH+][C@H](Br)C=C1[O-],61

---

isomer,energy
CC1=NOC(Br)S1,0
CC1=NO[CH-][S+]1Br,20
C=C1NOC(Br)S1,22

---

isomer,energy
CBC1=CO[SiH2]S1,0
B=C=C(C)S[SiH2]O,39
CC12[BH2-]C1=[O+][SiH2]S2,66
C[C@@]12B[C@@H]1O[SiH2]S2,68

---

isomer,energy
O=C(O)CC(=O)CCCl,0
O=C(O)C/C(O)=C\CCl,9
OC(O)=C/C(O)=C\CCl,26
OC1(O)CC1(O)/C=C\Cl,52